Calculated reactions, lowest barriers found (gas phase, electronic energies; products apart; closed-shell steps only; from a machine-learned potential)

From S[C@H]1OC2=C(Cl)[C@H]1C2
- C=C1OC(S)C=C1Cl: Ea = 15.6 ± 2.1 kcal/mol, reaction energy -96.5 ± 2.1 kcal/mol  (ring opening)
- O=C1C[C@H]2[C@@H](S)[C@@]12Cl: Ea = 21.0 ± 2.1 kcal/mol, reaction energy -81.7 ± 2.1 kcal/mol  ([1,3] shift of a group)
- OC1=C(Cl)C(C=S)C1: Ea = 43.8 ± 2.1 kcal/mol, reaction energy -80.7 ± 2.1 kcal/mol


From NC([SiH3])C1=CCCC=C1
- NC([SiH3])C1=CC=CCC1: Ea = 45.8 ± 0.6 kcal/mol, reaction energy -1.1 ± 0.6 kcal/mol  ([1,5] hydrogen shift)
- N[C@H]1[SiH2][C@]12C=CCCC2: Ea = 49.5 ± 0.7 kcal/mol, reaction energy 11.8 ± 0.6 kcal/mol
- N[C@H]1[SiH2][C@@]12C=CCCC2: Ea = 50.6 ± 0.7 kcal/mol, reaction energy 11.5 ± 0.6 kcal/mol
- N[C@H]([SiH3])C1=C[C@@H]2C[C@@H]2C1: Ea = 66.5 ± 0.6 kcal/mol, reaction energy 11.4 ± 0.6 kcal/mol
- N[C@H]([SiH3])[C@@]12C=CC[C@@H]1C2: Ea = 78.6 ± 0.7 kcal/mol, reaction energy 13.1 ± 0.6 kcal/mol
- C1=CCCC=C1.N=C[SiH3]: Ea = 105.5 ± 0.6 kcal/mol, reaction energy 24.5 ± 0.6 kcal/mol


From O/N=C1/CCN(NS)C1
- O/N=C1/CC[NH+](N[S-])C1: Ea = 31.4 ± 0.6 kcal/mol, reaction energy 22.6 ± 0.7 kcal/mol  ([1,3] hydrogen shift)
- NS.O/N=C1\C=NCC1: Ea = 51.8 ± 2.1 kcal/mol, reaction energy -7.8 ± 0.6 kcal/mol
- ONC1=CCN(NS)C1: Ea = 81.8 ± 0.6 kcal/mol, reaction energy 15.1 ± 0.6 kcal/mol  ([1,3] hydrogen shift)
- O=NC1CCN(NS)C1: Ea = 83.6 ± 0.6 kcal/mol, reaction energy 20.3 ± 0.6 kcal/mol  ([1,3] hydrogen shift)


From CO[NH+](CF)[BH-](C=S)C(C)O
- C=S.CON(BC(C)O)CF: Ea = 57.3 ± 0.8 kcal/mol, reaction energy 6.9 ± 0.8 kcal/mol